Isomers by computed energy, eV (electronic energies, gas phase; best shapes found; ±0.03 eV)

isomer,energy
CC1=NCC(N)C=C1Br,0.00
CC1C(Br)=CC=CN1N,0.96
CC1=C(Br)C=CCN1N,1.12
C=C/C=C(Br)\C(C)=N\N,1.27
C[C-]1C(Br)=CCC[N+]1=N,1.40
CC1=[N+]([NH-])CC=CC1Br,1.42